Retro-[2+2] cycloaddition, calculated reaction energy (electronic energies, gas phase; products apart; closed-shell steps only; ±0.6 kcal/mol)

reaction energy in kcal/mol
C=C1NC(C)(O)O1 | C=C=O.CC(=N)O | 1.9
F[C@@H]1[C@H]2N=N[C@@]12F | FC1=CC1F.N#N | -54.7
CNC1(N(C)Br)N=CS1 | C#N.CNC(=S)N(C)Br | -11.4
NCCN1O[C@@H](Cl)[C@H]1O | NCC/N=C/O.O=CCl | -37.6
CC1(CCF)CCN1 | C=C.CC(=N)CCF | 9.9
CC1(CO)CC(=N)O1 | C=C=N.CC(=O)CO | 25.6